Computed reactions and their energies (gas phase, no zero-point energy; reactants and products apart; closed-shell steps only; machine-learned potential)

# C=C(Cl)OCC.CB(N)S

| product | reaction energy (kcal/mol) |
|---|---|
| CCOC(C)(Cl)SB(C)N | -20 ± 1 |
| CCOC(C)(Cl)NB(C)S | -23 ± 1 |
| CCOC(Cl)(CC)B(N)S | -23 ± 1 |
| CCO[C]CNB(C)S.Cl | 42 ± 1 |
| CCOC(Cl)CSB(C)N | -23 ± 1 |
| CCOC(Cl)CNB(C)S | -18 ± 1 |
| C.C=C(Cl)OCCB(N)S | 0 ± 1 |
| C.C=C(Cl)OC(C)B(N)S | 1 ± 1 |

# C[C@H]1[C@H](N=O)[C@@H]1C(=O)Cl

| product | reaction energy (kcal/mol) |
|---|---|
| C[C@H]1C=[N+]([O-])[C@@H]1C(=O)Cl | -4 ± 1 |
| C[C@@H]1C(=C=O)[C@H]1N=O.Cl | 36 ± 1 |
| C=CC(/C=N/O)C(=O)Cl | -16 ± 1 |
| C[C@H](Cl)[C@@H](C=C=O)N=O | 4 ± 1 |
| C[C@H]1/C(=N\O)[C@@H]1C(=O)Cl | -1 ± 1 |
| C[C@H](C=C=O)[C@@H](Cl)N=O | 8 ± 1 |
| C[C@@H]1/C(=C(\O)Cl)[C@H]1N=O | 28 ± 1 |

# CC1(OSN)C=CC1

| product | reaction energy (kcal/mol) |
|---|---|
| C=C/C=C(\C)OSN | -11 ± 1 |
| CC1(O)C=CC1.N=S | 32 ± 2 |
| CC(=O)C/C=C\SN | -29 ± 1 |
| C[C@]12CC[C@H]1NSO2 | -15 ± 1 |
| CC1(O[SH]=N)C=CC1 | 28 ± 1 |

# CC(=O)NCCC(Br)C=O

| product | reaction energy (kcal/mol) |
|---|---|
| CC1(O)NCCC(Br)=CO1 | 24 ± 1 |
| CC(=O)N1CC[C@H](Br)[C@@H]1O | -5 ± 1 |
| CC1=NCC[C@H](Br)[C@@H](O)O1 | 14 ± 1 |
| C/C(O)=N\CCC(Br)C=O | 16 ± 1 |
| C=CC(Br)C=O.CC(=N)O | 34 ± 1 |
| C=C(O)NCCC(Br)C=O | 28 ± 1 |
| C.O=C=NCCC(Br)C=O | 19 ± 1 |
| C=NC(C)=O.CC(Br)C=O | 35 ± 1 |

# C1NC[SiH2]1.C[Si]1(O)CC1=S

| product | reaction energy (kcal/mol) |
|---|---|
| C[Si@]1(O)C[C@]12CNC[SiH2]S2 | -70 ± 1 |
| C[Si]1(O)C[C-]1[SH+][SiH]1CNC1 | 12 ± 1 |

# CN(C)[C@H]1CO[C@H](N[N+](=O)[O-])C1

| product | reaction energy (kcal/mol) |
|---|---|
| CN(C)[C@H]1CO[C@H](/N=[N+](\[O-])O)C1 | 9 ± 1 |
| CN(C)C1C=COC1.N=[N+]([O-])O | 30 ± 1 |
| CN(C)C1COC(=N)C1.O=NO | -9 ± 1 |

# C/C=N/N(CC)C(C)OC

| product | reaction energy (kcal/mol) |
|---|---|
| C=COC.CC/N=N/CC | 20 ± 1 |
| C=C.CC/N=N/C(C)OC | 22 ± 1 |
| CC#N.CCNC(C)OC | -17 ± 1 |
| C=CNN(CC)C(C)OC | 10 ± 1 |
| C/C=N/NCC.C=COC | 20 ± 1 |
| C.C/C=N/N(CC)C(C)=O | -22 ± 1 |

# CC/N=N/CC(=O)CC(O)F

| product | reaction energy (kcal/mol) |
|---|---|
| CC/N=N/CC(=O)CC=O.F | 12 ± 1 |
| CC/N=N/C/C(O)=C/C(O)F | 8 ± 1 |
| CC/N=N/CC(=O)/C=C\F.O | 23 ± 1 |
| CC(O)F.CC/N=N/C=C=O | 24 ± 1 |
| CC/N=N/CC(C)=O.O=CF | 7 ± 1 |
| CC/N=N/C.O=C=CC(O)F | 28 ± 1 |

# CCC(C)C(=N)N(C)C

| product | reaction energy (kcal/mol) |
|---|---|
| CCC(C)C#N.CNC | 11 ± 1 |
| CCCC.CN(C)C#N | 17 ± 1 |

# N#CCC(Br)CCCN

| product | reaction energy (kcal/mol) |
|---|---|
| Br.N#C/C=C/CCCN | 20 ± 1 |
| C=C=N.NCC/C=C\Br | 52 ± 1 |
| C=N.CCC(Br)CC#N | 22 ± 1 |

# COP(=O)(OC)O[C@H]1C[C@@H](Br)CO1

| product | reaction energy (kcal/mol) |
|---|---|
| BrC1C=COC1.COP(=O)(O)OC | 16 ± 1 |
| Br.COP(=O)(OC)OC1C=CCO1 | 20 ± 1 |
| COP(=O)(OC)OCC(Br)CC=O | 4 ± 1 |
| C=O.CO[PH](=O)OC1CC(Br)CO1 | 45 ± 1 |

# [SiH3]B1C=C[C]N1

| product | reaction energy (kcal/mol) |
|---|---|
| [C]1C=C[BH-]2[SiH2][NH+]12 | 6 ± 2 |
| [SiH3]B1C=CC=N1 | -23 ± 2 |